Lowest calculated barriers found (gas phase, no zero-point energy; products apart; from a machine-learned potential, ±0.7 kcal/mol)

**CCCCOS(C)(=O)=O**

| product | barrier (kcal/mol) | reaction energy (kcal/mol) |
|---|---|---|
| C=CCC.CS(=O)(=O)O | 45 | 16 |
| C=S(=O)(O)OCCCC | 69 | 49 |
| CCCC1OS1(C)(=O)O | 82 | 58 |
| CC1CCOS1(C)(=O)O | 96 | 42 |
| CCCC=O.C[SH](=O)=O | 97 | 27 |

**CC(OS(C)(=O)=O)c1ccco1**

| product | barrier (kcal/mol) | reaction energy (kcal/mol) |
|---|---|---|
| C=Cc1ccco1.CS(=O)(=O)O | 36 | 14 |
| C=S(=O)(O)OC(C)c1ccco1 | 70 | 48 |
| C=S1(=O)OC(C)C2(CC=CO2)O1 | 76 | 49 |